Computed activation energies (gas phase, no zero-point energy; relative to separate molecules; closed-shell steps only; from a machine-learned potential)

O=C(F)N=S.O=C1CS1
  O=C(F)[N+](=S)C(=O)C[S-]   barrier 37 ± 9 kJ/mol

* * *

C=C=C1CCPC1(S)Cl
  C=C=C1CCP=C1S.Cl   barrier 138 ± 3 kJ/mol  (loss of hydrogen chloride)
  C=C[C@@]12CCP[C@]1(Cl)S2   barrier 140 ± 3 kJ/mol
  CC#CCCPC(=S)Cl   barrier 141 ± 3 kJ/mol
  C=C=C1CCPC1=S.Cl   barrier 143 ± 3 kJ/mol  (loss of hydrogen chloride)
  C=C=C1CC[PH2](Cl)C1=S   barrier 202 ± 3 kJ/mol

* * *

C1COC2(CN=N2)OCO1
  C=C1OCCOCO1.N#N   barrier 147 ± 9 kJ/mol  (retro-[2+2] cycloaddition)
  C=N/N=C1/OCCOCO1   barrier 187 ± 3 kJ/mol  (ring opening)
  O=COCCOC1=NNC1   barrier 286 ± 3 kJ/mol
  OCOCCOC1=CN=N1   barrier 331 ± 3 kJ/mol
  O=CCOCOC1=NNC1   barrier 333 ± 3 kJ/mol
  OCCOCOC1=CN=N1   barrier 333 ± 3 kJ/mol

* * *

C=C(C)C1=CCC(S)S1
  C=C(C)[C-]1CCC2S[S+]12   barrier 143 ± 3 kJ/mol
  C=C(C)/C(S)=C/CC=S   barrier 174 ± 3 kJ/mol
  C=C(C)/C(=C/C)SC=S   barrier 346 ± 3 kJ/mol

* * *

CCN(C)C(C)(N)N=N
  C/C(N)=N/N.C/C=N\C   barrier 166 ± 3 kJ/mol
  C/C(N)=N\N.C/C=N/C   barrier 220 ± 3 kJ/mol

* * *

CC(CC(O)=S)N=O
  CC(CC(=O)S)N=O   barrier 124 ± 2 kJ/mol  ([1,3] hydrogen shift)
  CC1=NOC(O)(S)C1   barrier 126 ± 2 kJ/mol
  CC(/C=C(/O)[S-])[NH+]=O   barrier 164 ± 2 kJ/mol  ([1,3] hydrogen shift)
  C=C(O)S.C=CN=O   barrier 241 ± 2 kJ/mol
  CC(CC(O)[S-])=[N+]=O   barrier 288 ± 9 kJ/mol  ([1,3] hydrogen shift)

* * *

C=C=C(Cl)N(N)CO
  C=C/C(Cl)=N/N.C=O   barrier 115 ± 2 kJ/mol  (loss of formaldehyde)
  C=C/C(Cl)=N\N.C=O   barrier 166 ± 2 kJ/mol  (loss of formaldehyde)
  C=C(CO)/C(Cl)=N/N   barrier 268 ± 2 kJ/mol  ([1,3] shift of a group)
  C=C=C(N)N(Cl)CO   barrier 360 ± 3 kJ/mol

* * *

C/C(=C/COC(C)O)NN
  C/C(=C/CO)NN.CC=O   barrier 195 ± 3 kJ/mol  (loss of acetaldehyde)
  CC(=N)/C=C/OC(C)O.N   barrier 235 ± 9 kJ/mol  (loss of ammonia)
  C[C@@H]1OC[C@H]([C@H](C)NN)O1   barrier 291 ± 3 kJ/mol

* * *

C=C1CCOC(N)O1
  CC(=O)CCOC=N   barrier 142 ± 2 kJ/mol
  NC1CC(=O)CCO1   barrier 181 ± 2 kJ/mol  ([1,3] shift of a group)
  C=C(O)CCOC=N   barrier 205 ± 2 kJ/mol
  C=C(CCO)OC=N   barrier 242 ± 2 kJ/mol
  C=CC(=C)OC(N)O   barrier 328 ± 2 kJ/mol
  C=C=CCOC(N)O   barrier 348 ± 2 kJ/mol

* * *

O=C(Br)N1O[C@@H]2O[Si@@H]21
  O=CO/[SiH]=N/C(=O)Br   barrier 72 ± 3 kJ/mol
  O=C[SiH]1ON1C(=O)Br   barrier 122 ± 3 kJ/mol
  O=C=NO[C@@H]1O[Si@@H]1Br   barrier 228 ± 3 kJ/mol

* * *

C[C@@H](Cl)[C@H]1C[C@H]1Cl
  C=C[C@H]1C[C@H]1Cl.Cl   barrier 233 ± 2 kJ/mol  (loss of hydrogen chloride)
  CC(Cl)/C=C\CCl   barrier 244 ± 9 kJ/mol
  C=C[C@@H](Cl)[C@@H](C)Cl   barrier 248 ± 9 kJ/mol
  C/C(Cl)=C\C(C)Cl   barrier 304 ± 9 kJ/mol
  C=C(CCl)C(C)Cl   barrier 313 ± 2 kJ/mol
  CC(Cl)C1C=C1.Cl   barrier 332 ± 2 kJ/mol  (loss of hydrogen chloride)
  CC(Cl)C1(Cl)CC1   barrier 399 ± 2 kJ/mol

* * *

C[C@@H]1C[C@@H](N)O1
  C=CN.CC=O   barrier 184 ± 2 kJ/mol  (retro-[2+2] cycloaddition)
  C=CC.NC=O   barrier 223 ± 2 kJ/mol  (retro-[2+2] cycloaddition)
  CC(O)CC=N   barrier 238 ± 2 kJ/mol
  CC1C=CO1.N   barrier 315 ± 2 kJ/mol  (loss of ammonia)